Computed reactions, easiest found (gas phase, electronic energies; reactants and products apart; closed-shell steps only)

product, barrier, reaction energy (kJ/mol)

# COPN.O=CC1=NNCC1
COP(N)N1NCC/C1=C/O	134 ± 3	-65 ± 3

# CCC(N)(O)N(O)CO
CC/C(N)=[N+](/[O-])CO.O	110 ± 3	32 ± 3
CCC(=O)N(O)CO.N	168 ± 3	-12 ± 3
CCC(N)(O)[NH+]([O-])CO	194 ± 3	33 ± 3
CCC(=N)N(O)CO.O	249 ± 3	40 ± 3
CC.NC(=O)N(O)CO	340 ± 3	-34 ± 3
C=O.CCC(N)(O)NO	344 ± 3	79 ± 3

# C1C2[SiH2]ON12.N=C/C(O)=C/N
C1=NC1.N=C/C(=C/N)[OH+][SiH2][O-]	193 ± 9	-38 ± 3
N/C=C(/O)[C@@H](N)[C@@H]1[C@H]2[SiH2]ON12	254 ± 3	-32 ± 3
NC/C(O)=C\NC12CN1O[SiH2]2	288 ± 9	-19 ± 3

# CC1=CC(C(O)=S)CC1=S
CC1=CC(C(=O)S)CC1=S	124 ± 3	-8 ± 3
CC1=CC(C(O)=S)C=C1S	266 ± 3	35 ± 3
CC1=C(S)CC(C(O)=S)=C1	311 ± 3	-4 ± 3
CC1=CCCC1=S.O=C=S	324 ± 3	-36 ± 3

# O[C@@H]1N[C@H](S)CC1=S
O[C@@H]1[NH2+][C@H]([S-])CC1=S	132 ± 2	89 ± 2
O[C@@H]1N2[C@H](S)C[C@@]12S	286 ± 2	141 ± 2

# C/N=N/C(O)Br.C[C@@H]1C2=C(O)[C@@H]21
Br.CC1C=C(O)/C1=[N+](C)\N=C/[O-]	56 ± 4	-270 ± 4

# CNC(C)(F)SCOC
C=C(NC)SCOC.F	148 ± 3	53 ± 3
C/N=C(/C)SCOC.F	157 ± 3	38 ± 3
C/N=C(\C)SCOC.F	160 ± 3	36 ± 3
C/N=C(/C)F.COCS	172 ± 3	55 ± 3
C/N=C(\C)F.COCS	227 ± 3	59 ± 3
COC[NH+](C)C(C)(F)[S-]	227 ± 3	73 ± 3
C=C(F)SCOC.CN	312 ± 3	118 ± 3
C.C/N=C(\F)SCOC	435 ± 3	54 ± 3

# C=C(OC)C(O)C=S
C=C(OC)C(=[OH+])C[S-]	164 ± 2	140 ± 9
CO[C@@]12CS[C@@H]1[C@@H]2O	187 ± 3	55 ± 2
CO[C@@]1(C)O[C@@H]1C=S	252 ± 2	35 ± 2
CO[C@@H]1C[C@@]1(O)C=S	260 ± 2	37 ± 2
C=C(OC)/C(O)=C/S	285 ± 2	-33 ± 2
C=C(C=C=S)OC.O	312 ± 2	45 ± 2